Isomers, calculated energies in kcal/mol (gas phase, electronic energies; best shapes found; machine-learned potential, ±0.7 kcal/mol)

Cc1ccc(Cl)cc1  0.0
C=C1C=CC(Cl)C=C1  27.7
ClC1=C[C@@H]2C[C@@H]2C=C1  37.7
C[C@]12[C@@H]3[C@H]1C(Cl)=C[C@@H]32  73.2

CC(=O)Cc1cccc(S)c1  0.0
O=C1CC2=CCC=C(S)C2C1  17.7
CC(=O)CC1=CC(=S)CC=C1  22.5
CC(=O)CC1=CC=CC(=S)C1  22.5
CC1=C[C@@H]2C=C(S)C=C[C@@H]2O1  33.6

CC1(OC=O)C=CC=NC1  0.0
C=N/C=C\C=C(\C)OC=O  17.6
C=NC(C=O)/C=C/C(C)=O  22.4
C=NC(C=O)/C=C\C(C)=O  22.8
C=N[C]C/C=C(/C)OC=O  50.1

C=C=N/C=C(\S)CC  0.0
C=C1NC1C(=S)CC  12.0
C#CN/C=C(/S)CC  17.9

CC(=O)CCC(C)N=O  0.0
CC(=O)C(C)CCN=O  1.5
C[C@@H]1CC[C@@]1(C)ON=O  21.3

Cn1ccc(Cl)c1C(=O)F  0.0
CC1(C(=O)F)N=CC=C1Cl  13.2
CC1C=C(Cl)C(C(=O)F)=N1  15.4

CC#C[C@@H]1CBC[C@H]1C  0.0
CBC/C(C)=C/C#CC  9.3
CC=C=CC1(C)CB1C  24.8

NC(=O)c1ccc(OP(=O)(O)O)cc1  0.0
N=C(O)c1ccc(OP(=O)(O)O)cc1  11.5
NC(=O)C1=CC2OP(=O)(O)OC2C=C1  30.6

CC1(N)CCNC1  0.0
CCNCC(C)=N  9.1
CNCCC(C)=N  9.8
CC1(N)[CH-]C[NH2+]C1  69.6

C=CC1CN=C(CCO)O1  0.0
C=CC/C=N\C(=O)CCO  5.5
C=C/C=C/N=C(\O)CCO  5.8
OCCC1=N[C@@H]2C[C@@H]2CO1  8.0
OCCC1=N[C@H]2C[C@H](C2)O1  10.4
OCCC1N=CC=CCO1  14.4
C=CCC/N=C1/OC1CO  41.4